Computed activation energies (gas phase, electronic energies; closed-shell steps only; from a machine-learned potential)

# C=C1[C@@H](C)O[C@]1(CC)NPC
  C=C=C(CC)NPC.CC=O   barrier 42.1 ± 0.8 kcal/mol
  C=C(/C(=C/C)NPC)C(C)O   barrier 48.4 ± 0.9 kcal/mol
  C=C(/C(CC)=N\PC)C(C)O   barrier 54.1 ± 0.8 kcal/mol
  C=CC(=C)C(O)(CC)NPC   barrier 66.3 ± 0.8 kcal/mol
  C=CC(C)O/C(=C\C)NPC   barrier 79.0 ± 2.1 kcal/mol
# CC1=C=CN=C(C)C1
  C=C(C)/N=C\C#CC   barrier 26.2 ± 0.6 kcal/mol
  C#CC(=C)C.CC#N   barrier 31.9 ± 0.6 kcal/mol
  C=C1CC(C)=C=CN1   barrier 65.6 ± 0.6 kcal/mol
  CC1(C)CC#CC=N1   barrier 73.9 ± 0.6 kcal/mol
# CC1=C(Br)C(C)C1
  C=C(C)/C(Br)=C/C   barrier 35.4 ± 0.5 kcal/mol
  C.CC1=C(Br)C=C1   barrier 99.7 ± 2.1 kcal/mol
# CC(CCO)C(=O)PN
  CC(CCO)/C(O)=P\N   barrier 52.5 ± 0.6 kcal/mol
  C[C@@H](CCO)[C@H]1OP1N   barrier 56.1 ± 2.1 kcal/mol
  C=CC(C)C(=O)PN.O   barrier 72.7 ± 0.6 kcal/mol
  C/C(CCO)=C(\O)PN   barrier 73.9 ± 0.7 kcal/mol
  CCCCO.NP=C=O   barrier 75.1 ± 0.7 kcal/mol
  CCCCOC(=O)PN   barrier 82.1 ± 0.6 kcal/mol
  C=O.CC(C)C(=O)PN   barrier 94.5 ± 0.6 kcal/mol
  CC(C=O)CCO.N=P   barrier 98.5 ± 0.7 kcal/mol
# CS/C=C/C(C)(C)/C(F)=C/O
  CS/C=C/C(C)(C)C=C=O.F   barrier 62.2 ± 0.8 kcal/mol
  CSC[C@@H]1C(C)(C)[C@]1(F)C=O   barrier 62.3 ± 0.8 kcal/mol
# C[C@@H]1[C@H](C#N)N1C
  C=NC(C)C=C=N   barrier 50.9 ± 0.5 kcal/mol